Loss of formaldehyde, calculated barrier and reaction energy (gas phase, electronic energies; products apart, ions in contact; closed-shell steps only; ±3 kJ/mol)

(barrier, reaction energy; kJ/mol)
O=[N+]([O-])OCO → C=O.O=[N+]([O-])O: 110, 73
O=[N+]([O-])OCBr → C=O.O=[N+]([O-])Br: 149, 32
C[Si](C)(C)CC(C#N)CO → C=O.C[Si](C)(C)CC=C=N: 224, 195
C=C(N)C(C)OCCl → C=C(N)C(C)Cl.C=O: 239, 61
CCO/C(COC)=N\OC → C=C(NOC)OCC.C=O: 260, 85
CC1=CNCOC1(C)N → C=O.CC(=N)C(C)C=N: 281, 116
COC1C(=O)CN1C → C=O.CN1CC(=O)C1: 287, 53
CNOC(C)(N)CCO → C=O.CNOC(C)(C)N: 293, 80
CC(C#N)C=O → C=CC#N.C=O: 337, 125
COS(=O)(=O)[O-] → C=O.O=[SH](=O)[O-]: 353, 70
CC[C@@]1(CO)C=C[C@H]1C → C=O.CC[C@H]1C=C[C@H]1C: 380, 86
C[Si](C)(C)CC(C#N)CO → C=O.C[Si](C)(C)CCC#N: 394, 84
COCC(C)C#N → C=O.CC=C=NC: 397, 176
CC[C@@H](C)[C@H](N)CCO → C=O.CC[C@@H](C)[C@@H](C)N: 406, 89
CN[C@@H]1CC[C@]1(Cl)CO → C=O.CN[C@@H]1CC[C@H]1Cl: 413, 102